Computed reactions and their energies (gas phase, no zero-point energy; reactants and products apart)

**BO.CC(=O)F**

| product | reaction energy (kJ/mol) | kind |
|---|---|---|
| CC(F)OBO | -175 ± 2 | addition |
| BF.CC(=O)O | -24 ± 2 |  |
| CC=O.OBF | -146 ± 2 |  |
| BOC(C)(O)F | -13 ± 2 | addition |
| O=C(F)CBO.[H][H] | +7 ± 2 |  |

---

**BO.O=C(F)CCc1ccccc1**

| product | reaction energy (kJ/mol) | kind |
|---|---|---|
| OBOC(F)CCc1ccccc1 | -174 ± 4 | addition |
| BOC1(CCC(=O)F)C=CCC=C1 | +84 ± 4 | addition |
| BO[C@@H]1C=CC=C[C@H]1CCC(=O)F | +94 ± 4 | addition |
| C=Cc1ccccc1.O[BH2-]C(=[OH+])F | +179 ± 4 |  |

---

**BO.O=C(F)CCO**

| product | reaction energy (kJ/mol) | kind |
|---|---|---|
| OBOC(F)CCO | -170 ± 2 | addition |
| BOC(=O)CCO.F | +15 ± 2 |  |
| CCC(=O)F.OBO | -218 ± 2 |  |
| BOC(=O)F.CCO | +38 ± 2 |  |

---

**BO.O=C(F)CCF**

| product | reaction energy (kJ/mol) | kind |
|---|---|---|
| OBOC(F)CCF | -178 ± 2 | addition |
| O=CCCF.OBF | -149 ± 2 |  |
| BOC(=O)CCF.F | +6 ± 2 |  |
| O=C(F)C(BO)CF.[H][H] | +9 ± 2 |  |
| CCC(=O)F.OBF | -243 ± 2 |  |